Easiest reactions found, calculated (gas phase, no zero-point energy; products apart; closed-shell steps only; machine-learned potential)

product, barrier, reaction energy (kcal/mol)

Start: C[C@@]1(O)CC[C@@H]1C[SiH2]S
CCC(C[SiH2]S)C(C)=O	74 ± 1	-16 ± 1
C.O=C1CCC1C[SiH2]S	89 ± 1	7 ± 1  (loss of methane)

Start: C=CC(OC(Cl)Cl)C(=C)N
C=C(N)/C=C/C.O=C(Cl)Cl	37 ± 1	-6 ± 1
C=C/C=C(/C)N.O=C(Cl)Cl	39 ± 1	-7 ± 1
C[C@@H]1CC(=N)[C@H]1OC(Cl)Cl	59 ± 1	0 ± 1
N[C@@]12CC[C@@H]1[C@H]2OC(Cl)Cl	69 ± 1	18 ± 1
NC1CCC=C1OC(Cl)Cl	75 ± 1	-13 ± 1
N=C1CCCC1OC(Cl)Cl	76 ± 2	-19 ± 1
C#CN.C/C=C/OC(Cl)Cl	77 ± 1	44 ± 1

Start: N[C@@]12NC=N[C@@H]1O2
N=C/N=C\C(N)=O	16 ± 1	-17 ± 1
NC1=NC=NC1O	48 ± 1	-21 ± 1